Computed reactions, easiest found (gas phase, electronic energies; products apart; closed-shell steps only; ±2 kJ/mol)

Start: CCC(C)(C)CCl
  CCCC(C)(C)Cl   barrier 273 kJ/mol, ΔE = -10 kJ/mol
  CCC(C)(Cl)CC   barrier 275 kJ/mol, ΔE = -9 kJ/mol
  C=C(C)CC.CCl   barrier 453 kJ/mol, ΔE = +104 kJ/mol  (loss of chloromethane)